Isomers, calculated energies in kJ/mol (electronic energies, gas phase; best shapes found)

| isomer | energy |
|---|---|
| O=C1C/C(=N\CO)CN1S | 0 |
| O=C1CC(CNS)=NCO1 | 5 ± 3 |
| C=C1CC(O)(NS)OC=N1 | 20 ± 3 |
| C=NC(=C)CN(S)C(=O)O | 30 ± 3 |
| OC12CC(=NCO1)CN2S | 171 ± 3 |
| OC12CC(=[NH+]CO1)CN2[S-] | 201 ± 9 |

| isomer | energy |
|---|---|
| C/N=C(C)/C(F)=C\C=O | 0 |
| C/N=C(\C)C(F)=C=CO | 108 ± 3 |
| CN/C(C)=C(/F)C#CO | 140 ± 3 |

| isomer | energy |
|---|---|
| CC1=NCC(O)O1 | 0 |
| CC(=O)N/C=C/O | 22 ± 2 |
| C/C(O)=N\C=C\O | 62 ± 2 |
| C=C(O)N/C=C/O | 131 ± 2 |

| isomer | energy |
|---|---|
| CC1=C(C#N)C(C)S1 | 0 |
| C/C=C(\C#N)C(C)=S | 2 ± 2 |
| C=C1SC(C)C1=C=N | 125 ± 2 |
| C=CSC(C)=C=C=N | 185 ± 2 |

| isomer | energy |
|---|---|
| CC1=CC(C)(C)NCO1 | 0 |
| CC1=C(C(C)C)NCO1 | 32 ± 3 |
| CC(C)=C=C(C)OCN | 121 ± 3 |
| CC#CC(C)(C)OCN | 136 ± 3 |

| isomer | energy |
|---|---|
| CCC1CC(=O)CCS1 | 0 |
| CCC1SCCCC1=O | 1 ± 3 |
| CCC1=CC(O)CCS1 | 44 ± 3 |
| CC[C@H]1SCC=C[C@@H]1O | 59 ± 3 |
| CC[C@H]1SCC[C@@H]2O[C@H]12 | 108 ± 3 |

| isomer | energy |
|---|---|
| CN=C=C(C)C/C=N/C | 0 |
| CN=C=C(C)C/C=N\C | 14 ± 3 |
| C=CN(C)N(C)C#CC | 171 ± 3 |

| isomer | energy |
|---|---|
| CC1=CNC(=O)CC1=O | 0 |
| Cc1c[nH]c(O)cc1=O | 19 ± 3 |
| CC1=CN=C(O)CC1=O | 45 ± 3 |
| C=C(O)/C(C)=C\N=C=O | 116 ± 3 |
| CC1C=[NH+]C(=O)C=C1[O-] | 129 ± 3 |
| CC1=C[NH2+]C(=O)C=C1[O-] | 151 ± 3 |

| isomer | energy |
|---|---|
| BN=C=C(C(=O)OO)C(C)O | 0 |
| BN=C=CC(C)OC(=O)OO | 11 ± 3 |
| BNC#CC(C)OC(=O)OO | 52 ± 3 |
| BN=C=C1[C@H](C)O[C@]1(O)OO | 126 ± 3 |

| isomer | energy |
|---|---|
| C[C@H](Br)[C@@H]1SC(=O)[C@H]1F | 0 |
| C/C(Br)=C\SC(=O)CF | 38 ± 3 |
| C=C(Br)[C@H]1S[C@@]1(O)CF | 95 ± 3 |
| C/C(Br)=C\S/C(O)=C\F | 125 ± 3 |
| CC(Br)/C=[S+]\C([O-])=C/F | 221 ± 9 |